Isomers by computed energy, kcal/mol (gas phase, electronic energies; best shapes found; machine-learned potential, ±0.8 kcal/mol)

COCC(CCC(=O)O)N=C=O  0.0
COC[C@@H]1NC(=O)[C@@H]1CC(=O)O  6.8
COCC1NC(O)=C1CC(=O)O  32.9